Loss of water: 10 computed examples (gas phase, electronic energies; products apart; closed-shell steps only; from a machine-learned potential, ±0.6 kcal/mol)

(barrier, reaction energy; kcal/mol)
- C=C(O)C(BOCC)=C=NC → C#CC(BOCC)=C=NC.O: 86, 31
- CC/C(N)=C/C(O)=S → CCC(=N)C=C=S.O: 45, 38
- CC(=O)C(C)(C)C(Br)CO → C=C(Br)C(C)(C)C(C)=O.O: 74, 15
- C[C@@H](ON)[C@@H](O)Cl → C/C(=C/Cl)ON.O: 86, 19
- CN(CF)NC(C)(N)O → C/C(N)=N/N(C)CF.O: 38, 2
- C=NC(N)(O)OCC → C=NC(=N)OCC.O: 46, 8
- CC(=O)C(=S)C(O)O → CC(=O)C(=S)C=O.O: 47, 14
- CCC(N)(O)NC → CCC(=N)NC.O: 40, 6
- CC(O)(CN)C1(O)COC1 → C/C(=C\N)C1(O)COC1.O: 77, 15
- CCN(O)CCP → C/C=N/CCP.O: 60, -25